Calculated reactions (electronic energies, gas phase; relative to separate molecules; closed-shell steps only)

reaction, barrier (kcal/mol)
C=P(C)(C)C.CN=C=O>>C/N=C1\CP(C)(C)(C)O1  -1.0 ± 0.6
C=P(C)(C)C.CN=C=O>>CP(C)(C)(C)CN=C=O  27.8 ± 0.6
C=P(C)(C)C.CN=C=O>>C=P(C)(C)N(C)C(C)=O  61.2 ± 0.6
O=C=NCB(O)O.O=[N+]([O-])O>>O=[N+]([O-])O/C(O)=N\CB(O)O  21.8 ± 0.8
O=C=NCB(O)O.O=[N+]([O-])O>>O=C1ON(O)ON1CB(O)O  56.1 ± 0.8
O=C=NCB(O)O.O=[N+]([O-])O>>O=C=[N+](O)CB(O)O.O=N[O-]  69.1 ± 2.1
O=C=NCB(O)O.O=[N+]([O-])O>>N=CB(O)O.O=C=O.O=NO  70.8 ± 0.8
C=[N+](C)[O-].COCCN=C=O>>C=[N+](C)OCCOC.N#C[O-]  52.5 ± 0.8
C=[N+](C)[O-].O=C=NCF>>CN(O)CC(F)N=C=O  44.7 ± 0.6
C=[N+](C)[O-].CN=C=O>>C/N=C1/OCN(C)O1  19.5 ± 0.6
C=[N+](C)[O-].CN=C=O>>C=[N+]([O-])C/C(O)=N\C  38.2 ± 0.6
C=[N+](C)[O-].CN=C=O>>CON(C)CN=C=O  70.2 ± 0.6
C=[N+](C)[O-].CN=C=O>>CON(C)COC#N  76.3 ± 0.6
C=[N+](C)[O-].CN(C)CN=C=O>>CN(C)C/N=C1/OCN(C)O1  21.3 ± 0.8
C=[N+](C)[O-].CC(=O)OCN=C=O>>CC(=O)OC/N=C1/OCN(C)O1  18.8 ± 0.8
C=[N+](C)[O-].CC(=O)OCN=C=O>>CC(=O)OCON(C)COC#N  57.6 ± 0.8
C=[N+](C)[O-].CC(=O)OCN=C=O>>C=NO/C(=N\COC(C)=O)OC  70.4 ± 0.8
C=[N+](C)[O-].CS(=O)(=O)CN=C=O>>C=[N+]([O-])CS(C)(=O)(O)CN=C=O  64.4 ± 0.9